Computed reactions and their energies (gas phase, electronic energies; reactants and products apart; ±0.7 kcal/mol)

reaction, reaction energy (kcal/mol)
CCC1(OC)PNCS1>>C=NPC(S)(CC)OC,21
CCC1(OC)PNCS1>>CCC1=PNCS1.CO,11
CCC1(OC)PNCS1>>CC/C(OC)=P/NCS,15
CCC1(OC)PNCS1>>C/C=C(\OC)PNCS,17
CCC1(OC)PNCS1>>CC/C(OC)=P\NCS,16
CC(=S)CC#COCN>>C=N.CC(=S)CC=C=O,-9
CC(=S)CC#COCN>>C=N.CC(=S)CC#CO,21
CO[C@H](C)N[C@H](NO)OCN>>COC(C)N/C=[NH+]/[O-].NCO,21
CO[C@H](C)N[C@H](NO)OCN>>C=N.CO[C@H](C)N[C@@H](O)NO,17
CO[C@H](C)N[C@H](NO)OCN>>C=COC.NCOC(N)NO,19
CO[C@H](C)N[C@H](NO)OCN>>C.CO/C=N/C(NO)OCN,7
CC(=O)/N=C/S.CC1(C)ONS1>>CC(=O)N1OC(C)(C)S1.N=CS,-4
N#C[C@H](F)[C@@]1(P)C=CC1>>C=C/C=C(\P)C(F)C#N,-10
N#C[C@H](F)[C@@]1(P)C=CC1>>F[C@H]1[C]NP[C@@]12C=CC2,26
O/C=C1/CO1.O=C(Cl)N1C=C1>>O=C(Cl)/N=C/[C@H]1[C@H](O)[C@@]12CO2,-74
CSC(N)(F)Br>>Br.CSC(=N)F,8
CSC(N)(F)Br>>CSC(=N)Br.F,5
CSC(N)(F)Br>>CS.N=C(F)Br,18
CSC(N)(F)Br>>CSC(F)NBr,23
CSC(N)(F)Br>>CF.NC(=S)Br,11
CC1C=NN=C1.N=C(O)CSS>>C[C@H]1C=NN[C@H]1OC(=N)CSS,-15
CC1C=NN=C1.N=C(O)CSS>>C[C@H]1CN=N[C@@H]1/N=C(\O)CSS,-15